Computed barriers and reaction energies (electronic energies, gas phase; products apart; closed-shell steps only; machine-learned potential)

CSCC[CH:1](C)[SiH2:2][SH:3]>>CSCC[CH2:1]C.[SiH2:2]=[S:3]
broken C1–Si2, S3–H4; formed C1–H4
barrier 241 ± 2 kJ/mol, reaction energy 109 ± 2 kJ/mol

CC([SiH2]S)[CH2:3][CH2:2][S:1]C>>CC([SiH2]S)[CH:3]=[CH2:2].C[SH:1]
broken S1–C2, C3–H4; formed S1–H4
barrier 296 ± 2 kJ/mol, reaction energy 92 ± 2 kJ/mol

CSCC[CH:1]([CH3:2])[SiH2:3]S>>CSCC[CH:1]=[CH2:2].S[SiH3:3]
broken C1–Si3, C2–H4; formed Si3–H4
barrier 311 ± 2 kJ/mol, reaction energy 134 ± 2 kJ/mol

CC(C[CH2:3][S:2][CH3:1])[SiH2]S>>CC(C[CH3:3])[SiH2]S.[CH2:1]=[S:2]
broken C1–H4, S2–C3; formed C3–H4
barrier 326 ± 9 kJ/mol, reaction energy 109 ± 2 kJ/mol

CC(C[CH2:3][S:2][CH3:1])[SiH2]S>>CC(C[CH:3]=[S:2])[SiH2]S.[CH4:1]
broken C1–S2, C3–H4; formed C1–H4
barrier 331 ± 9 kJ/mol, reaction energy 72 ± 2 kJ/mol

CC(C[CH2:2][S:1]C)[SiH2:3]S>>C[C@H](C[CH3:2])[Si@@H:3](S)[S:1]C
broken S1–C2, Si3–H4; formed S1–Si3, C2–H4
barrier 342 ± 2 kJ/mol, reaction energy -111 ± 2 kJ/mol

CC#C/[N:1]=[C:2](\Br)C(=S)C([CH3:3])=[S:4]>>CC#C[NH:1][C:2]1(Br)C(=S)C(=[CH2:3])[S:4]1
broken C3–H5; formed N1–H5, C2–S4
barrier 170 ± 3 kJ/mol, reaction energy 19 ± 3 kJ/mol

CC#C/N=[C:1](\[Br:2])[C:3](=S)C(C)=S>>CC#C[N+]#[C-:1].CC(=S)[C:3](=S)[Br:2]
broken C1–Br2, C1–C3; formed Br2–C3
barrier 185 ± 3 kJ/mol, reaction energy 127 ± 3 kJ/mol

C[C:1]#C/N=[C:2](\Br)C(=S)[C:3](C)=[S:4]>>C[C:1]1=C=N[C@@:2]2(Br)C(=S)[C@:3]2(C)[S:4]1
formed C1–S4, C2–C3
barrier 246 ± 3 kJ/mol, reaction energy 230 ± 3 kJ/mol

CC(=S)C(=S)/C(Br)=N/C#[C:2][CH3:1]>>CC(=S)/C([S-])=C(/Br)[N+]#C[CH:2]=[CH2:1]
broken C1–H3; formed C2–H3
barrier 269 ± 3 kJ/mol, reaction energy 29 ± 3 kJ/mol

CC(=S)C(=S)/[C:2](Br)=N/C#C[CH3:1]>>CC(=S)C(=S)[CH:2](Br)N=C=C=[CH2:1]
broken C1–H3; formed C2–H3
barrier 336 ± 3 kJ/mol, reaction energy 58 ± 3 kJ/mol

C1C[CH:2]=[N:3]CN1[NH2:1]>>C1C[CH:2]2[NH:1]N1C[NH:3]2
broken N1–H4; formed N1–C2, N3–H4
barrier 247 ± 2 kJ/mol, reaction energy -6 ± 2 kJ/mol

N[N:1]1CN=C[CH2:2]C1>>N[NH+:1]1C[N-]C=[CH:2]C1
broken C2–H3; formed N1–H3
barrier 257 ± 2 kJ/mol, reaction energy 166 ± 2 kJ/mol

NN1CN=[CH:2][CH2:1]C1>>NN(C[N+]#[C-:2])C[CH3:1]
broken C1–C2, C2–H3; formed C1–H3
barrier 365 ± 2 kJ/mol, reaction energy 67 ± 2 kJ/mol

C/[C:3](Cl)=C(\F)[O:2][CH3:1]>>C[C:3](Cl)(C(F)=[O:2])[CH3:1]
broken C1–O2; formed C1–C3
barrier 282 ± 2 kJ/mol, reaction energy -152 ± 2 kJ/mol

C/C(Cl)=[C:3](/[O:2][CH3:1])[F:4]>>CC(Cl)=[C:3]=[O:2].[CH3:1][F:4]
broken C1–O2, C3–F4; formed C1–F4
barrier 319 ± 2 kJ/mol, reaction energy 65 ± 2 kJ/mol

C/[C:2](Cl)=C(\F)O[CH3:1]>>C[CH:2](Cl)[C-](F)[O+]=[CH2:1]
broken C1–H3; formed C2–H3
barrier 337 ± 9 kJ/mol, reaction energy 186 ± 2 kJ/mol

CO/C(F)=[C:1](/[CH3:2])[Cl:3]>>COC(F)=[C:1]=[CH2:2].[ClH:3]
broken C1–Cl3, C2–H4; formed Cl3–H4
barrier 338 ± 2 kJ/mol, reaction energy 143 ± 2 kJ/mol

CO/[C:1](=C(\Cl)[CH3:3])[F:2]>>CO[C:1]1=C(Cl)[CH2:3]1.[FH:2]
broken C1–F2, C3–H4; formed C1–C3, F2–H4
barrier 373 ± 2 kJ/mol, reaction energy 210 ± 2 kJ/mol

C/[C:2](=C(\F)O[CH3:1])[Cl:3]>>C[C:2]1=C(F)O[CH2:1]1.[ClH:3]
broken C1–H4, C2–Cl3; formed C1–C2, Cl3–H4
barrier 406 ± 2 kJ/mol, reaction energy 88 ± 2 kJ/mol